Calculated reactions (gas phase, no zero-point energy; closed-shell steps only; machine-learned potential)

CC1(/C(=C\Cl)C(O)=S)CSN1
* CC1(/C(=C\Cl)C(=O)S)CSN1, activation energy 125 ± 3 kJ/mol

---

C=C(CS)OCO
* C=O.CC(=O)CS, activation energy 145 ± 2 kJ/mol
* CC1(OCO)CS1, activation energy 186 ± 2 kJ/mol
* C=C(O)CS.C=O, activation energy 207 ± 2 kJ/mol
* SCC1COCO1, activation energy 340 ± 2 kJ/mol
* C#CCS.OCO, activation energy 350 ± 2 kJ/mol

---

C=C=CN1C(C)N1C
* C=C/C=N\C(C)N=C, activation energy 75 ± 3 kJ/mol
* C=C/C=N/C(C)N=C, activation energy 172 ± 3 kJ/mol
* C=C/C=N/N(C)C=C, activation energy 177 ± 2 kJ/mol
* C#C/C=N/C(C)NC, activation energy 237 ± 3 kJ/mol

---

CC1=CC[C@@](C)(N)[C@H]1S
* CC1=CC(C)(N)C=C1.S, activation energy 210 ± 3 kJ/mol
* C[C@@]1(N)CC[C@]2(C)S[C@H]12, activation energy 215 ± 3 kJ/mol
* C/C(C=S)=C/CC(C)N, activation energy 278 ± 3 kJ/mol
* C=C[C@@H](C)[C@H](S)C(C)=N, activation energy 297 ± 3 kJ/mol
* C[C@]12CC[C@](C)(N1)[C@@H]2S, activation energy 314 ± 9 kJ/mol
* C=C1CC=C(C)C1S.N, activation energy 318 ± 3 kJ/mol
* C[C@@H]1[C@@H]2C[C@@](C)(N2)[C@H]1S, activation energy 329 ± 9 kJ/mol
* C=C[C@H](C)[C@H](S)C(=C)N, activation energy 340 ± 3 kJ/mol
* C/C=C(/C)C(S)C(C)=N, activation energy 404 ± 3 kJ/mol

---

C=C=C(CC)[SiH2]CN
* C=C.CC#C[SiH2]CN, activation energy 231 ± 3 kJ/mol

---

CC(=O)S[C@@H](C)CC1=C[C@H]1P
* C[C@H]1C=C2[C@H](P)[C@H]2[C@@](C)(O)S1, activation energy 198 ± 3 kJ/mol
* C=C(C=P)CC(C)SC(C)=O, activation energy 214 ± 3 kJ/mol
* C[C@H]1C[C@]2(C=C2P)O[C@H](C)S1, activation energy 214 ± 3 kJ/mol
* CC(=O)S[C@@H](C)C[C@@H]1[C@H]2P[C@@H]12, activation energy 217 ± 3 kJ/mol
* CC(=O)SC(C)C=C1C=C1.P, activation energy 283 ± 4 kJ/mol

---

O=C(S)OCBr
* OC(=S)OCBr, activation energy 151 ± 2 kJ/mol
* O=C=S.OCBr, activation energy 174 ± 2 kJ/mol
* C=O.O=C(S)Br, activation energy 208 ± 2 kJ/mol
* O=C=O.SCBr, activation energy 320 ± 2 kJ/mol

---

CCC#CC#CN=O
* CCC1=C=C1C#[N+][O-], activation energy 211 ± 2 kJ/mol
* CCC(=O)C#CC#N, activation energy 249 ± 3 kJ/mol
* CCC#CC(=O)C#N, activation energy 286 ± 9 kJ/mol
* CC=C=C=C=CN=O, activation energy 298 ± 3 kJ/mol
* O=NC=C=C=C1CC1, activation energy 347 ± 9 kJ/mol

---

C[C@@H](F)[C@H](N)[C@@]1(N)C=CO1
* C[C@@H](F)[C@H](N)/C(N)=C\C=O, activation energy 26 ± 3 kJ/mol
* CC(F)C=N.NC1=CCO1, activation energy 258 ± 3 kJ/mol

---

FC1(F)OC=[NH+][SiH-]1
* O=CN[SiH]=C(F)F, activation energy 59 ± 2 kJ/mol
* FC1(F)OC=N[SiH2]1, activation energy 203 ± 2 kJ/mol
* F.Fc1oc[nH+][si-]1, activation energy 248 ± 2 kJ/mol
* FC1(F)OCN=[SiH]1, activation energy 289 ± 2 kJ/mol

---

C[C@@H](C=O)[C@H](N)C#CN
* C/C=C\OC(N)=C=CN, activation energy 170 ± 3 kJ/mol
* C=CC=O.NC=C=CN, activation energy 220 ± 3 kJ/mol
* C/C(C=O)=C\C#CN.N, activation energy 235 ± 3 kJ/mol
* CC1COC(N)=C=C1N, activation energy 250 ± 3 kJ/mol
* CC=C=O.NC=C=CN, activation energy 270 ± 3 kJ/mol
* C/C(=C\O)C(N)C#CN, activation energy 307 ± 3 kJ/mol
* C[C@@H](C=O)[C@H](N)C=C=N, activation energy 317 ± 3 kJ/mol

---

CNC(=N)C1CC=C1N
* C=C/C(N)=C/C(=N)NC, activation energy 139 ± 3 kJ/mol
* CN/C(N)=C\CC=C=N, activation energy 168 ± 3 kJ/mol
* CN1C(=N)[C@@H]2CC[C@@]21N, activation energy 198 ± 3 kJ/mol
* C=CC(=N)/C=C(\N)NC, activation energy 222 ± 3 kJ/mol
* CNC(=N)CCC=C=N, activation energy 390 ± 3 kJ/mol
* CN=C=N.NC1=CCC1, activation energy 416 ± 3 kJ/mol
* CNC1=N[C@@H]2C[C@H]1[C@H]2N, activation energy 448 ± 3 kJ/mol